Isomers, calculated energies in kcal/mol (electronic energies, gas phase; best shapes found; machine-learned potential)

isomer,energy
NC(CCO)C(=O)O,0.0
NC1CCOC1(O)O,7.3 ± 0.6
NC(CC=O)C(O)O,16.4 ± 0.6
NC(CCO)=C(O)O,24.0 ± 0.6

---

isomer,energy
CSC(NS(C)=O)C(=O)O,0.0
CSC(N[S+](C)O)C(=O)[O-],18.4 ± 0.7
CSC1N=S(C)OC1(O)O,29.1 ± 0.7
[CH2-][S+]1NC(SC)C(O)(O)O1,36.1 ± 0.7

---

isomer,energy
CSC1NC(=N)OC1=O,0.0
CSC(NC#N)C(=O)O,11.7 ± 0.6
CSC(N=C=N)C(=O)O,13.6 ± 0.6
CSC(NC#N)=C(O)O,27.0 ± 0.6

---

isomer,energy
O=CCC(O)N=O,0.0
O=CNOC1CO1,6.6 ± 0.5
O/C=N/OC1CO1,10.1 ± 0.5

---

isomer,energy
CCC1=C[C@@](C)(SC)[C@H](N)C1,0.0
C=C(N)C(C)(/C=C/CC)SC,15.0 ± 0.8
C/C=C/[C@H]1[C@](C)(N)[C@]1(C)SC,22.3 ± 0.8

---

isomer,energy
C/C(C=O)=C1\CCC1C,0.0
C=C(CO)C1=C(C)CC1,13.1 ± 0.4
CC1=CC/C1=C(/C)CO,14.9 ± 0.4
C=C1CC/C1=C(\C)CO,15.5 ± 0.4
C=C(C)C(=C)C1(C)CO1,18.4 ± 0.4
CC1=C(C2(C)CO2)CC1,24.4 ± 0.4